Lowest calculated barriers found (gas phase, electronic energies; relative to separate molecules; closed-shell steps only; machine-learned potential, ±0.8 kcal/mol)

reaction, reaction energy, barrier (kcal/mol)
C=CC(=C)OC.C=CCCN=C=O>>C=CCCN1CC=C(OC)CC1=O  -32  31
CC[C@@H]1[C@]2(CN2)C[C@]1(F)C#N>>CC[C@@H]1/C(=N\C)C[C@]1(F)C#N  -11  64